Easiest reactions found, calculated (gas phase, electronic energies; from a machine-learned potential, ±0.6 kcal/mol)

{
 "reactant": "O=C(F)C#C/N=C/F",
 "reactions_kcal_mol": [
  {
   "product": "O=C=C=C(F)/N=C/F",
   "reaction_energy": 2.8,
   "barrier": 54.1,
   "type": "[1,3] shift of a group"
  },
  {
   "product": "FC1=C=C=NC(F)O1",
   "reaction_energy": 43.7,
   "barrier": 55.6,
   "type": "ring closure (ring of 6)"
  },
  {
   "product": "OC(F)=C=C1N=C1F",
   "reaction_energy": 50.4,
   "barrier": 76.0
  }
 ]
}